Computed barriers and reaction energies (electronic energies, gas phase; relative to separate molecules; ±4 kJ/mol)

CSC(Br)=[C:2]=[CH2:1].NC/[CH:3]=C\[CH2:4]F>>CS/C(Br)=[CH:2]/[CH2:1][CH:3](/C=[CH:4]/F)CN
broken C4–H5; formed C1–C3, C2–H5
energy change -173 kJ/mol; Ea = 137 kJ/mol